Reactions found by calculation (gas phase, no zero-point energy; reactants and products apart; closed-shell steps only; ±0.03 eV)

CO/C(=N/[O:2][CH3:1])[CH:3](C)N → CO/C(N=[O:2])=[C:3](\C)N.[CH4:1] (loss of methane): broken C1–O2, C3–H4; formed C1–H4; barrier 3.33 eV; reaction energy 0.70 eV

---

CC(O)[CH:2]=[O:3].OCOC[NH:1]O → C[C@H](O)[C@H:2]([N:1](O)COCO)[OH:3] (addition): broken N1–H4; formed N1–C2, H4–O3; barrier 1.20 eV; reaction energy -0.64 eV

CC(O)[CH:2]=[O:3].OCOCN[OH:1] → C[C@H](O)[C@H:2]([O:1]NCOCO)[OH:3] (addition): broken O1–H4; formed O1–C2, H4–O3; barrier 1.53 eV; reaction energy -0.66 eV